Computed reactions, easiest found (gas phase, no zero-point energy; reactants and products apart; closed-shell steps only; from a machine-learned potential)

{"reactant": "CC(Cl)C(N)=O.O=CO", "reactions_kcal_mol": [{"product": "CC(Cl)C(=N)OC(O)O", "barrier": 22.8, "reaction_energy": 10.4, "error": 0.7, "type": "addition"}, {"product": "C/C(Cl)=C(\\N)OC(O)O", "barrier": 45.0, "reaction_energy": 25.7, "error": 0.6, "type": "addition"}, {"product": "CC(Cl)C(=O)NC=O.O", "barrier": 55.6, "reaction_energy": 9.0, "error": 0.6}, {"product": "C[C@H](Cl)[C@](N)(O)C(=O)O", "barrier": 64.8, "reaction_energy": -0.1, "error": 0.6, "type": "addition"}]}


{"reactant": "CSC1(F)OC1=O", "reactions_kcal_mol": [{"product": "CSC(=O)F.[C-]#[O+]", "barrier": 15.9, "reaction_energy": -35.8, "error": 0.5, "type": "retro-[2+1] cycloaddition"}, {"product": "COC(=O)C(F)=S", "barrier": 52.1, "reaction_energy": -18.2, "error": 0.5}]}


{"reactant": "C=CC=C.CCC(C)Cl", "reactions_kcal_mol": [{"product": "C/C=C\\CC(C)(Cl)CC", "barrier": 51.6, "reaction_energy": -22.9, "error": 2.1, "type": "addition"}, {"product": "C/C=C\\C[C@H](C)[C@@H](C)Cl", "barrier": 52.5, "reaction_energy": -21.3, "error": 2.1, "type": "addition"}, {"product": "C/C=C\\CCC(Cl)CC", "barrier": 54.9, "reaction_energy": -20.8, "error": 2.1, "type": "addition"}, {"product": "C=C[C@H](C)CC[C@@H](C)Cl", "barrier": 60.3, "reaction_energy": -19.8, "error": 2.1, "type": "addition"}, {"product": "C=CCCC(C)(Cl)CC", "barrier": 83.9, "reaction_energy": -21.3, "error": 0.7, "type": "addition"}, {"product": "C=CCC[C@H](C)[C@@H](C)Cl", "barrier": 86.9, "reaction_energy": -19.2, "error": 0.7, "type": "addition"}, {"product": "C=CCCCC(Cl)CC", "barrier": 90.0, "reaction_energy": -19.3, "error": 0.7, "type": "addition"}]}


{"reactant": "CN(O)[C@H]1OCC[C@@]1(C)CF", "reactions_kcal_mol": [{"product": "C/[N+]([O-])=C/C(C)(CF)CCO", "barrier": 34.1, "reaction_energy": 5.9, "error": 0.8}, {"product": "C=N[C@H]1OCC[C@@]1(C)CF.O", "barrier": 60.6, "reaction_energy": -21.3, "error": 0.8, "type": "loss of water"}, {"product": "C=C[C@@](C)(CF)[C@H](O)N(C)O", "barrier": 89.5, "reaction_energy": 9.6, "error": 0.8}]}


{"reactant": "C/C=C(/C#N)C(N)=C=C(C)N", "reactions_kcal_mol": [{"product": "C/C=C/C#N.CC(N)=C=C=N", "barrier": 64.0, "reaction_energy": 22.7, "error": 0.8}, {"product": "CCC1(C#N)C(=N)/C1=C(\\C)N", "barrier": 80.2, "reaction_energy": 6.3, "error": 2.1}]}


{"reactant": "CC(=O)O.CC(S)Cl", "reactions_kcal_mol": [{"product": "CC(Cl)SC(C)(O)O", "barrier": 34.8, "reaction_energy": 3.5, "error": 0.6, "type": "addition"}, {"product": "CC(=O)SC(C)Cl.O", "barrier": 46.9, "reaction_energy": 3.4, "error": 0.6}, {"product": "CC(O)(O)C(C)(S)Cl", "barrier": 77.2, "reaction_energy": 0.2, "error": 0.6, "type": "addition"}]}